Isomers by computed energy, eV (gas phase, electronic energies; best shapes found; from a machine-learned potential)

CSB1C[C@](C)(O)O[C@H](C)N1 < CB(CS)NC(C)OC(C)=O < C[C@@H]1NB(CS)C[C@](C)(O)O1 < C/C(O)=C/B(CS)NC(C)O < C=CNB(CS)CC(C)(O)O < C=C(O)CB(CS)NC(C)O
0.00, 0.33 ± 0.03, 0.57 ± 0.03, 1.06 ± 0.03, 1.10 ± 0.03, 1.46 ± 0.03

Cc1ccc(CC(=N)F)cc1 < Cc1ccc([C@@H]2N[C@@H]2F)cc1 < N=C(F)CC1=C[C@@H]2C[C@@H]2C=C1
0.00, 1.10 ± 0.03, 1.62 ± 0.03

FC=C=CC(F)N=C=S < C#C/C=N/C(F)C(F)=S < C#C/C(F)=N/C(F)C=S < C#C[C@@H](F)/N=C1/S[C@H]1F < FC=C=CSC1=NC1F < C#C[C@@H](F)N1C(=S)[C@H]1F
0.00, 0.60 ± 0.03, 0.73 ± 0.03, 1.19 ± 0.03, 1.47 ± 0.03, 1.56 ± 0.03

CCC(F)C(=O)NP < CCC(F)(P)C(=N)O < CC/C(F)=C(\O)NP < CC/C(F)=C(\[O-])[NH2+]P
0.00, 0.74 ± 0.02, 1.25 ± 0.02, 2.34 ± 0.02

CCC(=O)CC(C)(O)C=N < CC[C@@]1(O)C[C@](C)(C=N)O1 < CC[C@@]12C[C@@](C)(O1)[C@@H](N)O2
0.00, 0.63 ± 0.03, 0.67 ± 0.03

CC(N)=O < CC(=N)O < C/N=C/O < C=C(N)O < C/C=N\O
0.00, 0.46 ± 0.01, 0.97 ± 0.01, 1.03 ± 0.01, 2.25 ± 0.01